Easiest reactions found, calculated (gas phase, electronic energies; relative to separate molecules; products apart, ions in contact; closed-shell steps only; ±0.6 kcal/mol)

**OC1(CS)CCN1**
1. NCCC(=O)CS; barrier 37.5 kcal/mol, energy change -12.3 kcal/mol
2. O.S/C=C1/CCN1; barrier 58.2 kcal/mol, energy change +17.9 kcal/mol  (loss of water)
3. O.SCC1=NCC1; barrier 61.6 kcal/mol, energy change +16.1 kcal/mol  (loss of water)
4. O=C1CCCN1.S; barrier 63.1 kcal/mol, energy change -22.5 kcal/mol  (loss of hydrogen sulfide)
5. O.SCC1=CCN1; barrier 64.2 kcal/mol, energy change +25.5 kcal/mol  (loss of water)
6. CCNC(=O)CS; barrier 77.7 kcal/mol, energy change -26.9 kcal/mol

**CCC(=N)C(N)CBr**
1. CCC(=N)CC=[NH2+].[Br-]; barrier 51.4 kcal/mol, energy change +7.5 kcal/mol  (loss of bromide)
2. Br.C=C(N)C(=N)CC; barrier 61.5 kcal/mol, energy change +12.1 kcal/mol  (loss of hydrogen bromide)
3. CC/C(N)=C(\N)CBr; barrier 68.2 kcal/mol, energy change +1.9 kcal/mol  ([1,3] hydrogen shift)
4. CCC(=N)C([NH3+])[CH-]Br; barrier 68.4 kcal/mol, energy change +63.7 kcal/mol  ([1,3] hydrogen shift)
5. C/C=C(/N)C(N)CBr; barrier 68.8 kcal/mol, energy change +3.4 kcal/mol  ([1,3] hydrogen shift)
6. CC.N#CC(N)CBr; barrier 101.5 kcal/mol, energy change +9.7 kcal/mol  (loss of ethane)

**C[C@@H]1C[C@](C)(O)CC1=N**
1. C=C(N)C(C)CC(C)=O; barrier 47.0 kcal/mol, energy change +5.9 kcal/mol
2. CC1=CC(=N)C(C)C1.O; barrier 62.0 kcal/mol, energy change +7.7 kcal/mol  (loss of water)
3. C=C(O)CC(C)C(=C)N; barrier 69.3 kcal/mol, energy change +18.6 kcal/mol
4. CC1=C(N)CC(C)(O)C1; barrier 76.6 kcal/mol, energy change 0.0 kcal/mol  ([1,3] hydrogen shift)
5. CC(=O)CC(=N)C(C)C; barrier 85.1 kcal/mol, energy change +4.4 kcal/mol
6. CC(C#N)CC(C)(C)O; barrier 94.8 kcal/mol, energy change -1.4 kcal/mol

**C=NC1CC=N1.COC1CC1=S**
1. C=N[C@@H]1C[C@@H](SC2=C[C@@H]2OC)N1; barrier 18.8 kcal/mol, energy change -16.1 kcal/mol  (addition)

**C[C@@H]1S[C@@](C)(N)/C1=C\Cl**
1. CC(=N)/C(=C\Cl)C(C)S; barrier 28.0 kcal/mol, energy change +0.4 kcal/mol
2. C=C(N)/C(=C\Cl)C(C)S; barrier 33.0 kcal/mol, energy change +3.9 kcal/mol
3. CC(=S)/C(CCl)=C(\C)N; barrier 61.8 kcal/mol, energy change -9.1 kcal/mol
4. CC(N)=S.CC=C=CCl; barrier 64.2 kcal/mol, energy change +24.2 kcal/mol  (retro-[2+2] cycloaddition)
5. C[C@H]1C=C(Cl)[C@](C)(N)S1; barrier 85.9 kcal/mol, energy change -15.8 kcal/mol
6. CC1(N)SCC/C1=C/Cl; barrier 90.1 kcal/mol, energy change -10.0 kcal/mol

**CC1=C(N)CSC(C)C1=O**
1. CC1=C(O)C(C)SCC1=N; barrier 63.5 kcal/mol, energy change +11.0 kcal/mol
2. C=C(N)C(C)=C=O.CC=S; barrier 65.2 kcal/mol, energy change +52.2 kcal/mol  (retro-[4+2] cycloaddition)
3. CC1=C([O-])C(C)SC=C1[NH3+]; barrier 73.3 kcal/mol, energy change +50.8 kcal/mol  ([1,3] hydrogen shift)
4. CC1=C([O-])C(C)C(=[NH2+])CS1; barrier 74.3 kcal/mol, energy change +38.2 kcal/mol  (hydrogen shift)
5. CC1=C(O)C(C)SC=C1N; barrier 80.7 kcal/mol, energy change +14.8 kcal/mol  ([1,5] hydrogen shift)